[R]c1ccccn1 with cyanomethanide (hydrogen transfer between molecules): computed barriers against R (gas phase, no zero-point energy; relative to the pair in contact; products in contact; lowest routes found; ±0.04 eV)

R = allyl: C=CCc1ccccn1.[CH2-]C#N → C=CCC1=CC=C=C[N-]1.CC#N

barrier, reaction energy (eV)
R = dimethylphosphino, 0.56, 0.34
R = 4-chlorophenyl, 0.84, 0.62
R = allyl, 0.88, 0.72
R = cyclopropyl, 0.93, 0.77
R = 2-oxopropyl, 0.93, 0.75